Easiest reactions found, calculated (gas phase, electronic energies; products apart; from a machine-learned potential, ±0.4 kcal/mol)

Start: C1=C2CN=NC12
→ C=C1C=C1.N#N: Ea = 4.8 kcal/mol; ΔE = -46.5 kcal/mol